Computed reactions, easiest found (gas phase, electronic energies; reactants and products apart)

reaction, barrier, reaction energy (kJ/mol)
ClC1CC=C1CBr -> C=C/C(=C/Cl)CBr | 138 ± 2 | -29 ± 2
ClC1CC=C1CBr -> C=C1[C@H](Br)C[C@@H]1Cl | 201 ± 9 | -4 ± 2
ClC1CC=C1CBr -> Br.C=C1C=CC1Cl | 233 ± 2 | 94 ± 2
ClC1CC=C1CBr -> BrCC1=CC=C1.Cl | 296 ± 2 | 229 ± 2
ClC1CC=C1CBr -> ClCC1C=C1CBr | 338 ± 2 | 107 ± 2
C=C1CC=C(OCN)C(=O)O1 -> C=C1CCC(=O)C(=O)O1.C=N | 171 ± 3 | 71 ± 3
C=C1CC=C(OCN)C(=O)O1 -> C=C1CC=C(O)C(=O)O1.C=N | 197 ± 3 | 59 ± 3
C=C1CC=C(OCN)C(=O)O1 -> NCOC(=C=O)C1CC(=O)C1 | 297 ± 3 | 141 ± 3
C=C1CC=C(OCN)C(=O)O1 -> C=C=O.C=CC(=C=O)OCN | 303 ± 3 | 233 ± 3
C=C1CC=C(OCN)C(=O)O1 -> C=C(O)/C=C\C(=C=O)OCN | 336 ± 3 | 149 ± 3
C=C(Cl)OC(=O)F -> O=C(F)CC(=O)Cl | 214 ± 2 | -82 ± 2
C=C(Cl)OC(=O)F -> C#CCl.O=C(O)F | 242 ± 2 | 130 ± 2
C=C(Cl)OC(=O)F -> C=C(F)Cl.O=C=O | 276 ± 2 | -50 ± 2
CS[C@@]1(OC=O)[C@H]2CN21 -> C=N/C=C(/OC=O)SC | 150 ± 3 | -96 ± 3
CS[C@@]1(OC=O)[C@H]2CN21 -> C=C/N=C(\OC=O)SC | 164 ± 3 | -141 ± 3
CS[C@@]1(OC=O)[C@H]2CN21 -> CSC(=O)C1CN1C=O | 192 ± 3 | -132 ± 3
CS[C@@]1(OC=O)[C@H]2CN21 -> CSC1(OC=O)[C-]2C[NH+]21 | 237 ± 3 | 173 ± 3
CS[C@@]1(OC=O)[C@H]2CN21 -> CS[C@@]1(O)[C@H]2CN21.[C-]#[O+] | 263 ± 3 | 29 ± 3
CS[C@@]1(OC=O)[C@H]2CN21 -> C[SH+][C-](OC=O)C1C=N1 | 352 ± 3 | 217 ± 3
CC(=O)/C(C=O)=C(\C)Br -> C=C(Br)/C(C=O)=C(/C)O | 116 ± 3 | 24 ± 3
CC(=O)/C(C=O)=C(\C)Br -> CC1=C(C=O)C(C)(Br)O1 | 160 ± 3 | 71 ± 3
CC(=O)/C(C=O)=C(\C)Br -> Br.C=C=C(C=O)C(C)=O | 267 ± 3 | 125 ± 3
CC(=O)/C(C=O)=C(\C)Br -> C=C=O.CC(Br)=C=CO | 280 ± 3 | 209 ± 3
CC(=O)/C(C=O)=C(\C)Br -> C=C(O)/C(C=O)=C(\C)Br | 295 ± 3 | 51 ± 3
BrOC1=C2CC21.CC(Cl)N(C)P -> CN(P)[C@@H](Cl)C[C@H]1CC=C1OBr | 141 ± 4 | -308 ± 4
BrOC1=C2CC21.CC(Cl)N(C)P -> C[C@@H](Cl)N(C)P[C@]12C[C@H]1[C@H]2OBr | 172 ± 4 | -272 ± 4
C=C(N)C(CN)N(C)O -> CC(=[NH2+])C(CN)N(C)[O-] | 125 ± 3 | 97 ± 3
C=C(N)C(CN)N(C)O -> C=C(N)/C(CN)=N/C.O | 250 ± 3 | -108 ± 3
C=C(N)C(CN)N(C)O -> CN(O)[C@@H]1CN[C@@]1(C)N | 253 ± 3 | 14 ± 3
C=C(N)C(CN)N(C)O -> C=C(N)/C(CN)=N\C.O | 258 ± 3 | -103 ± 3
C=C(N)C(CN)N(C)O -> C=NC(CN)C(=C)N.O | 263 ± 3 | -101 ± 3
C=C(N)C(CN)N(C)O -> C=C(N)CCN.CN=O | 450 ± 3 | 85 ± 3
CC[C@@]12ON1S[C@@](C)(Br)S2 -> CCC(=O)[N+]#S(/Br)=C(/C)[S-] | 31 ± 3 | -85 ± 3